[3+2] cycloaddition, calculated (gas phase, electronic energies; relative to separate molecules; ±0.8 kcal/mol)

barrier, reaction energy in kcal/mol
- CC1C2=C1N2.CS/C=C(\N)Cl → CC1C23NC12C(N)(Cl)[CH-][S+]3C: -0.1, -40.1
- O=C=NCc1ccc(Cl)cc1.O=[O+][O-] → O=C=NC[C@]12C=CC(Cl)=C[C@H]1OOO2: 12.9, -25.2
- C=[N+](C)[O-].CC(=O)OCN=C=O → CC(=O)OC/N=C1/OCN(C)O1: 18.8, -8.7
- C=[N+]=[N-].COC(=O)CN=C=O → COC1(CN=C=O)CN=NO1: 21.1, +5.2
- C#[N+][O-].N#CCCN=C=O → N#CCC/N=c1/ocno1: 26.2, -26.7
- CN=C=O.CN=[N+]=[N-] → Cn1nnc(=O)n1C: 43.5, -7.3